Calculated reactions and barriers (gas phase, no zero-point energy; products apart; closed-shell steps only; machine-learned potential)

C[C@@H](O)O[C@@H:1]1[NH:2][C@@H:3](O)[O:4]1>>CC(O)O[CH:1]=[NH:2].O[CH:3]=[O:4]
broken C1-O4, N2-C3
Ea = 28.2 ± 0.6 kcal/mol   ΔE = -14.6 ± 0.6 kcal/mol

C[C@@H](O)O[C@@H:1]1[NH:2][C@@H:3](O)[O:4]1>>CC(O)O[CH:1]=[O:4].O[CH:3]=[NH:2]
broken C1-N2, C3-O4
Ea = 30.1 ± 0.6 kcal/mol   ΔE = -13.7 ± 0.6 kcal/mol

C[C@@H](O)O[C@@H]1N[C@@H:1]([OH:2])[O:3]1>>C[C@@H](O)O[C@H](N[CH:1]=[O:2])[OH:3]
broken C1-O3, O2-H4; formed O3-H4
Ea = 50.3 ± 0.6 kcal/mol   ΔE = -24.3 ± 0.6 kcal/mol

C[C@@H:1]([OH:2])[O:3][C@@H]1N[C@@H](O)O1>>C[CH:1]=[O:2].O[C@@H]1N[C@@H]([OH:3])O1
broken C1-O3, O2-H4; formed O3-H4
Ea = 52.2 ± 0.6 kcal/mol   ΔE = 13.0 ± 0.6 kcal/mol

---

O[B:2]([CH:1]1CC1)[OH:3]>>C1C[CH2:1]1.O[B:2]=[O:3]
broken C1-B2, O3-H4; formed C1-H4
Ea = 63.6 ± 0.4 kcal/mol   ΔE = 27.9 ± 0.4 kcal/mol

O[B:4](O)[CH:3]1[CH2:1][CH2:2]1>>O[B:4](O)[CH2:1][CH:3]=[CH2:2]
broken C1-C2, C3-B4; formed C1-B4
Ea = 67.7 ± 2.0 kcal/mol   ΔE = -6.0 ± 0.4 kcal/mol